Calculated reactions (gas phase, electronic energies; relative to separate molecules; closed-shell steps only)

reaction, barrier (eV)
O=CCC(=O)F.OC(Cl)CBr>>O=C(F)C[C@H](O)O[C@H](Cl)CBr,1.56 ± 0.03
O=CCC(=O)F.OC(Cl)CBr>>C=CO.O=C(F)OC(Cl)CBr,1.65 ± 0.03
O=CCC(=O)F.OC(Cl)CBr>>O=CC[C@](O)(F)O[C@@H](Cl)CBr,1.78 ± 0.03
O=C=NN1CC1Cl>>C=C/N=N\C(=O)Cl,1.76 ± 0.09
O=C=NN1CC1Cl>>N#COC/N=C/Cl,2.25 ± 0.02
O=C=NN1CC1Cl>>C/C(Cl)=N/N=C=O,2.29 ± 0.09
O=C=NN1CC1Cl>>ClC1C=N1.N#CO,2.33 ± 0.02
O=C=NN1CC1Cl>>C=NC(Cl)OC#N,2.37 ± 0.02
O=C=NN1CC1Cl>>ClC1=NC1.N#CO,2.51 ± 0.02
O=C=NN1CC1Cl>>ClC1=NC1.N=C=O,2.73 ± 0.09
Clc1nnn[nH]1>>Clc1nn[nH]n1,2.32 ± 0.02
C[C@H]1COC=C(Br)[C@H]1O>>C=CC.O=C/C(Br)=C/O,2.32 ± 0.03
C[C@H]1COC=C(Br)[C@H]1O>>C=CC.O=C/C(Br)=C\O,2.67 ± 0.03
C[C@H]1COC=C(Br)[C@H]1O>>C[C@H]1CO[C@H]2O[C@@H]1[C@H]2Br,3.05 ± 0.03
C[C@H]1COC=C(Br)[C@H]1O>>CC(C=O)CO/C=C\Br,3.31 ± 0.03
C[C@H]1COC=C(Br)[C@H]1O>>C=C(C)[C@H](O)[C@H](Br)C=O,3.34 ± 0.03
C[C@H]1COC=C(Br)[C@H]1O>>C=C(C)C(O)/C(Br)=C\O,3.46 ± 0.03
C[C@H]1COC=C(Br)[C@H]1O>>C[C@H]1COC[C@@]2(Br)O[C@@H]12,3.55 ± 0.03
C[C@H]1COC=C(Br)[C@H]1O>>CCCO/C=C(/Br)C=O,4.16 ± 0.03
C[C@H]1O[C@@](C)(N)O[C@@H]1N>>CC(=N)O[C@H](C)[C@@H](N)O,2.21 ± 0.03
C[C@H]1O[C@@](C)(N)O[C@@H]1N>>C[C@H](C=N)O[C@@](C)(N)O,2.23 ± 0.03
CC(CO)(CO)C(N)=C=O>>C[C@]1(CO)COC(=O)[C@@H]1N,1.94 ± 0.03
CC(CO)(CO)C(N)=C=O>>C[C@]1(CO)COC(=O)[C@H]1N,1.98 ± 0.03
CC(CO)(CO)C(N)=C=O>>C=C(CO)CO.NC#CO,2.93 ± 0.03
CC(CO)(CO)C(N)=C=O>>CC(=O)C(N)=C(CO)CO,3.66 ± 0.03